Calculated reactions (gas phase, electronic energies; relative to separate molecules; closed-shell steps only; from a machine-learned potential)

From CCC#CC(=O)OCC

| product | barrier (kcal/mol) |
|---|---|
| C=C.CCC#CC(=O)O | 53.2 ± 0.4 |
| CC=O.CCC=C=C=O | 56.2 ± 0.4 |
| CC=C=C=C=O.CCO | 75.5 ± 0.4 |
| CCOC(O)=C=C1CC1 | 78.9 ± 0.4 |

From O=C(F)OC1=C(F)C1

| product | barrier (kcal/mol) |
|---|---|
| C=C=C(F)OC(=O)F | 46.1 ± 0.6 |
| O=C(F)OCC#CF | 48.4 ± 0.6 |
| C=C(F)C(=O)C(=O)F | 56.5 ± 0.6 |
| O=C=C(F)CC(=O)F | 59.6 ± 0.6 |
| O=C1C=C1F.O=CF | 69.0 ± 0.6 |
| FC1=C=C1.O=C(O)F | 73.3 ± 0.6 |

From [PH2]#[N+]/C=C\[S-]

| product | barrier (kcal/mol) |
|---|---|
| PN1C=CS1 | 33.5 ± 2.0 |

From N#CC1=NOO1.NC(=S)C1=CC1

| product | barrier (kcal/mol) |
|---|---|
| N=C(C1=NOO1)C1(C(N)=S)C=C1 | 27.5 ± 0.8 |
| NC(=S)[C@]12C[C@H]1N1OOC1=C=N2 | 41.1 ± 0.8 |

From C=C1[C@H](C)CO[C@@]1(Cl)C#N

| product | barrier (kcal/mol) |
|---|---|
| C=C(C(=O)C#N)C(C)CCl | 63.7 ± 0.7 |
| C=C(C(Cl)=C=N)C(C)C=O | 78.1 ± 0.7 |
| C=C(C)C(=C)C(O)(Cl)C#N | 79.4 ± 0.7 |

From C=C(F)C(N)C1(C)CC1

| product | barrier (kcal/mol) |
|---|---|
| C=C(C)CC/C(F)=C/N | 66.5 ± 0.7 |
| C=C[C@H](C)[C@H](N)C(=C)F | 69.6 ± 0.6 |
| C=C=C(N)C1(C)CC1.F | 76.9 ± 0.6 |
| CC1([C@H]2N[C@@]2(C)F)CC1 | 79.2 ± 0.6 |
| C=CC(=N)C1(C)CC1.F | 85.0 ± 0.6 |
| C=CF.CC1(C=N)CC1 | 86.1 ± 0.6 |
| C[C@@]1(F)[C@H](N)[C@]2(C)C[C@H]12 | 102.3 ± 0.7 |

From COC[N+]#C/C=C\OC(C)=O

| product | barrier (kcal/mol) |
|---|---|
| C=C(O)O/C=C\C#[N+]COC | 80.5 ± 0.8 |

From C[C@H](O)C1=C[C@@H](O)O1

| product | barrier (kcal/mol) |
|---|---|
| CC(O)C(=O)/C=C/O | 12.9 ± 0.3 |
| CC(O)C(=O)/C=C\O | 23.8 ± 0.3 |